Calculated barriers (gas phase, electronic energies; relative to separate molecules; ±3 kJ/mol)

reaction, barrier (kJ/mol)
BO.O=CCC(=O)Cl>>O=C(Cl)CCOBO  57
BO.O=CCC(=O)Cl>>O=CCC(Cl)OBO  80
BO.O=CCC(=O)Cl>>BOC(O)CC(=O)Cl  154
BO.O=CCC(=O)Cl>>BOC(O)(Cl)CC=O  177
BO.O=C(Cl)Cc1ccco1>>OBOC(Cl)Cc1ccco1  80
BO.O=C(Cl)Cc1ccco1>>O=CCc1ccco1.OBCl  96
BO.O=C(Cl)Cc1ccco1>>O=C(Cl)CC1(BO)CC=CO1  116
BO.O=C(Cl)Cc1ccco1>>O=C(Cl)C[C@@H]1OC=C[C@H]1BO  132
BO.O=C(Cl)Cc1ccco1>>BOC(=O)Cc1ccco1.Cl  140
BO.O=C(Cl)Cc1ccco1>>O=C(Cl)C[C@@H]1C=C[C@@H](BO)O1  144
BO.O=C(Cl)Cc1ccco1>>O=C(Cl)CC1(BO)C=CCO1  152
BO.O=C(Cl)Cc1ccco1>>BOC(O)(Cl)Cc1ccco1  179
COC(=O)CC(=O)Cl.NO>>COC(=O)CC(=O)ON.Cl  87
COC(=O)CC(=O)Cl.NO>>COC(O)(CC(=O)Cl)ON  172
C=CCCC(=O)Cl.NO>>C=CCCC(=O)NO.Cl  19
C=CCCC(=O)Cl.NO>>C=CCCC(=O)ON.Cl  92
C=CCCC(=O)Cl.NO>>C=CCCC(O)(Cl)NO  120
C=CCCC(=O)Cl.NO>>NOCCCCC(=O)Cl  217
C=C(C)CC(=O)Cl.NO>>C=C(C)CC(=O)NO.Cl  27
C=C(C)CC(=O)Cl.NO>>C=C(C)CC(=O)ON.Cl  82
C=C(C)CC(=O)Cl.NO>>C=C(C)CC(O)(Cl)ON  166
C=C(C)CC(=O)Cl.NO>>CC(CON)CC(=O)Cl  221
CCCC(=O)Cl.NO>>CCCC(=O)NO.Cl  22
CCCC(=O)Cl.NO>>CCCC(=O)ON.Cl  92
CCCC(=O)Cl.NO>>CCCC(O)(Cl)ON  172